Calculated reaction path (gas phase, no zero-point energy; from a machine-learned potential, ±3 kJ/mol)

CCCC(S)(CS)P(C)O → CCC/C(=C/S)P(C)O.S (loss of hydrogen sulfide)

Reactant (Å):
C -1.36 -2.00 1.66
C -0.21 -2.14 0.67
C 0.60 -0.87 0.42
C -0.13 0.32 -0.26
S -1.18 1.20 0.95
C -0.97 -0.21 -1.43
S -1.65 1.05 -2.55
P 1.23 1.41 -0.97
C 2.22 1.75 0.52
O 0.53 2.90 -1.04
H -1.80 -2.97 1.87
H -2.14 -1.35 1.28
H -1.00 -1.57 2.60
H -0.58 -2.54 -0.27
H 0.49 -2.89 1.05
H 1.45 -1.13 -0.22
H 1.01 -0.52 1.37
H -1.03 2.41 0.41
H -0.37 -0.89 -2.04
H -1.83 -0.76 -1.05
H -0.71 0.94 -3.49
H 1.59 2.03 1.36
H 2.88 2.59 0.28
H 2.83 0.89 0.77
H -0.09 2.92 -1.77

Transition state (Å), 265 kJ/mol above it:
C -1.02 -2.26 1.29
C 0.15 -2.28 0.31
C 0.87 -0.94 0.18
C 0.18 0.18 -0.56
S -1.61 1.32 1.44
C -1.09 -0.03 -1.18
S -1.61 0.97 -2.58
P 1.23 1.58 -0.91
C 1.97 1.96 0.70
O 0.30 2.90 -1.05
H -1.46 -3.25 1.38
H -1.80 -1.56 0.99
H -0.68 -1.94 2.28
H -0.18 -2.62 -0.67
H 0.88 -3.01 0.65
H 1.83 -1.10 -0.32
H 1.12 -0.57 1.18
H -1.48 2.43 0.69
H -1.41 -1.06 -1.28
H -1.72 0.43 -0.21
H -0.69 0.52 -3.46
H 1.16 2.02 1.44
H 2.48 2.91 0.62
H 2.69 1.19 0.98
H -0.34 2.79 -1.77

Product (Å), at 64 kJ/mol:
C -1.10 -2.24 1.01
C 0.24 -2.26 0.29
C 0.92 -0.89 0.21
C 0.36 0.09 -0.79
S -1.72 1.70 2.03
C -0.66 -0.22 -1.61
S -1.37 0.92 -2.76
P 1.23 1.69 -1.04
C 2.03 1.90 0.59
O 0.01 2.80 -0.79
H -1.52 -3.25 1.07
H -1.83 -1.61 0.50
H -0.98 -1.86 2.02
H 0.14 -2.68 -0.71
H 0.92 -2.93 0.83
H 1.98 -1.03 -0.02
H 0.89 -0.43 1.20
H -1.26 2.34 0.95
H -1.15 -1.18 -1.57
H -2.05 0.62 1.31
H -1.68 0.01 -3.68
H 1.32 1.83 1.41
H 2.49 2.89 0.59
H 2.82 1.16 0.71
H -0.20 3.23 -1.62

Bond lengths, start to saddle to product (Å; atoms in order): C4–S5 1.83, 2.91, 3.86; C6–H20 1.09, 1.24, 3.34; S5–H20 2.87, 1.87, 1.34